Isomers by computed energy, kcal/mol (gas phase, no zero-point energy; best shapes found; ±0.6 kcal/mol)

C=CB(C)C(=O)F  0.0
C=CB1OC1(C)F  5.4
C[B-]1(C(=[OH+])F)C=C1  51.7

---

CC1(F)CC(N)=CC1=N  0.0
C/C(F)=C/C(N)CC#N  11.6
C[C@@H](F)[C@@H]1[C@@H](N)[C@@H]1C#N  18.3
C/C(F)=C/C(N)C=C=N  39.8
C#CNC(C)(F)/C=C/N  49.6
C[C@@H](F)[C@H]1N[C@H]1C=C=N  50.8